Easiest reactions found, calculated (gas phase, electronic energies; products apart; closed-shell steps only; ±0.7 kcal/mol)

product, reaction energy, barrier (kcal/mol)

Reactions of C=C(C)[C@H](C)[C@@](C)(O)ON
CC(=O)ON.CC=C(C)C	-0.9	44.4
C=C(C)C(C)C(=C)ON.O	20.6	74.7  (loss of water)
C=C(C)CC.CC(=O)ON	0.1	83.6